Computed reactions, easiest found (electronic energies, gas phase; reactants and products apart; closed-shell steps only; from a machine-learned potential)

**COC(N)ONCN**

| product | barrier (kJ/mol) | reaction energy (kJ/mol) | kind |
|---|---|---|---|
| COC=N.NCNO | 202 ± 3 | 47 ± 2 |  |
| CO.N=CONCN | 226 ± 2 | 57 ± 2 | loss of methanol |
| COC(N)O.N=CN | 264 ± 2 | -135 ± 2 |  |
| C=N.COC(N)ON | 281 ± 2 | 95 ± 2 |  |

**C=CC(C)=C=C(C)OC**

| product | barrier (kJ/mol) | reaction energy (kJ/mol) | kind |
|---|---|---|---|
| CO/C(C)=C1\CC=C1C | 161 ± 2 | -14 ± 2 | ring closure (ring of 4) |
| C=C/C(C)=C\C(=C)OC | 276 ± 2 | -53 ± 2 | [1,3] hydrogen shift |
| CC#C/C(C)=C\COC | 279 ± 2 | 14 ± 2 | [1,5] shift of a group |
| C/C=C1\C\C1=C(\C)OC | 326 ± 9 | 55 ± 2 |  |
| C=C=C=C(C)C=C.CO | 337 ± 9 | 116 ± 2 | loss of methanol |

**C=C=CNCN.O=C(S)C(O)F**

| product | barrier (kJ/mol) | reaction energy (kJ/mol) | kind |
|---|---|---|---|
| C=C(CNCN)OC(=S)C(O)F | 139 ± 4 | -92 ± 4 | addition |
| NCNC#CC[C@@](O)(S)[C@@H](O)F | 157 ± 4 | -44 ± 4 | addition |

**C[C@@H]1CC[C@](C)(N)N(C)S1**

| product | barrier (kJ/mol) | reaction energy (kJ/mol) | kind |
|---|---|---|---|
| CNSC(C)CCC(C)=N | 265 ± 3 | 54 ± 3 |  |
| C=N[C@@](C)(N)CC[C@@H](C)S | 293 ± 9 | 33 ± 3 |  |
| C=C1CCC(C)SN1C.N | 297 ± 3 | 80 ± 3 | loss of ammonia |
| CNSC(C)C/C=C(\C)N | 303 ± 3 | 67 ± 3 |  |

**COC1=C([SiH2]C)CC1ON**

| product | barrier (kJ/mol) | reaction energy (kJ/mol) | kind |
|---|---|---|---|
| C=C([SiH2]C)/C(=C/ON)OC | 130 ± 3 | -5 ± 3 | ring opening |
| COC1=CCC1[SiH2]C.N=O | 205 ± 3 | 114 ± 9 |  |

**COC1N=CCC=C1SC**

| product | barrier (kJ/mol) | reaction energy (kJ/mol) | kind |
|---|---|---|---|
| CO.CSc1cccnc1 | 184 ± 3 | -57 ± 3 | loss of methanol |
| C=O.CSC1=CCCN=C1 | 189 ± 3 | 52 ± 3 | loss of formaldehyde |
| C=O.CSC1=CN=CCC1 | 207 ± 3 | 41 ± 3 | loss of formaldehyde |
| CO[C@@H]1N2C=CC[C@]12SC | 226 ± 3 | 79 ± 3 |  |
| COC1=N[C@@H]2C[C@@H]2[C@@H]1SC | 267 ± 3 | -4 ± 3 |  |